[1,5] shift of a group, calculated barrier (gas phase, no zero-point energy; closed-shell steps only; ±0.6 kcal/mol)

(barrier; kcal/mol)
- CC#C/C(N)=C\CO → C=CC(N)=C=C(C)O: 57
- C/C(=C/C=C/Cl)SC#N → CC(=S)/C=C\C(Cl)C#N: 32
- FCC1CN=CN=N1 → FCN1C=NN=CC1: 64
- CC(O)/C=C/C(O)=S → C/C=C/C=C(\O)SO: 88
- C/C=N\C1=C(CS)C1 → C=C1C/C1=N\C(C)S: 55
- C/C(=C/C=C/Cl)SC#N → CC(=S)/C=C/C(Cl)C#N: 62
- CC1N=CC=C1N1CS1 → Cn1ccc(N2CS2)c1: 57
- C=C(S)/N=C\OCN → NCC/C(S)=N\C=O: 34
- C#C/C(F)=N\C(C)OC → C/C=N\C(F)=C=COC: 49
- CCCCc1ccc(C(F)(F)F)cc1 → CCCCC1(F)C=CC(=C(F)F)C=C1: 101